Addition, calculated (gas phase, no zero-point energy; relative to separate molecules; closed-shell steps only)

(barrier; kcal/mol)
- CS(=O)CC(N)=O.O=CO → [CH2-][S+](CC(N)=O)OC(O)O: 46 ± 1
- C=CCNC(C)=O.C=CO → C=CCN(C(C)=O)C(C)O: 59 ± 1
- C=C/C=C/OC.CC(=O)NO → CO/C=C/CCONC(C)=O: 54 ± 1
- C=CN(C)C.NC(=O)C[SiH3] → CC([SiH2]CC(N)=O)N(C)C: 69 ± 1
- CC(=O)OCC(N)=O.c1ccncc1 → CC(=O)O[C@@H](C(N)=O)[C@H]1C=CCN=C1: 70 ± 1
- C=COC.CC(=O)NNC(C)=O → COCCN(NC(C)=O)C(C)=O: 65 ± 1
- CC(N)=O.c1cc[nH]c1 → C[C@@](N)(O)[C@@H]1C=CN=C1: 46 ± 1
- N#CCCC(N)=O.O → N=C(O)CCC(N)=O: 54 ± 1
- FC1C=NOC1.O=c1[nH]sc(=O)o1 → O=c1oc(O[C@@H]2NOC[C@H]2F)ns1: 16 ± 1
- C=CC=C.CC(=O)NC1CCC1 → C=CCCC1(NC(C)=O)CCC1: 82 ± 1
- CC(N)=O.O=COO → CC(=N)OC(O)OO: 19 ± 1
- CCCC(N)=O.Nc1ccccc1 → CCC[C@@](N)(O)[C@H]1C=CC=CC1=N: 40 ± 1
- CC(=O)OCC(N)=O.c1ccncc1 → CC(=O)OCC(=O)NC1C=CC=CN1: 40 ± 1
- C1=CCC=C1.CC#CCC(N)=O → CC#CCC(=N)OC1CC=CC1: 44 ± 1
- N=C(F)CF.OC1=CN=C=C1 → N[C@@](F)(CF)[C@@H]1N=C=CC1=O: 9 ± 2